Lowest calculated barriers found (gas phase, no zero-point energy; products apart; closed-shell steps only)

Reactions of CS(=O)(=O)[C@H]1[C@H]2[C@H](C(F)F)[C@H]21

| product | barrier (eV) | reaction energy (eV) |
|---|---|---|
| CS(=O)(=O)/C=C\C=C/C(F)F | 2.08 ± 0.03 | -0.95 ± 0.03 |
| CS(=O)(=O)/C=C/C=C\C(F)F | 2.65 ± 0.09 | -1.07 ± 0.03 |
| CS(=O)(O)=CC1C=C1C(F)F | 3.71 ± 0.03 | 2.38 ± 0.03 |

Reactions of N#CC[C@@H]1[C@H]2[C@@H](Oc3ccccc3)[C@@H]12

| product | barrier (eV) | reaction energy (eV) |
|---|---|---|
| N#CCC1=CC(Oc2ccccc2)C1 | 2.91 ± 0.04 | -0.76 ± 0.04 |

Reactions of C=C(C)[C@@H]1[C@@H]2[C@@H](CC(C)=O)[C@H]12

| product | barrier (eV) | reaction energy (eV) |
|---|---|---|
| CC(=O)CC1=CC1C=C(C)C | 2.28 ± 0.02 | 0.14 ± 0.02 |

Reactions of CC(=O)N[C@@H]1[C@H]2[C@H](NC(C)=O)[C@@H]12

| product | barrier (eV) | reaction energy (eV) |
|---|---|---|
| C.CC(=O)N[C@H]1[C@@H]2[C@@H](N=C=O)[C@H]12 | 3.69 ± 0.04 | 0.65 ± 0.04 |

Reactions of FC(F)(F)OC1[C@H]2C[C@H]12

| product | barrier (eV) | reaction energy (eV) |
|---|---|---|
| C=C/C=C/OC(F)(F)F | 1.92 ± 0.03 | -1.04 ± 0.03 |
| FC(F)(F)OC1C=CC1 | 3.17 ± 0.03 | -0.63 ± 0.03 |
| C=CC(=C)OC(F)(F)F | 3.82 ± 0.03 | -1.06 ± 0.03 |
| C1=C2CC12.OC(F)(F)F | 4.37 ± 0.03 | 2.09 ± 0.03 |
| O=C[C@H]1C[C@H]1C(F)(F)F | 4.46 ± 0.03 | -1.15 ± 0.03 |
| CC1=CC1OC(F)(F)F | 5.63 ± 0.03 | 0.00 ± 0.03 |

Reactions of CC(=O)N[C@H]1[C@@H]2[C@@H](N)[C@H]12

| product | barrier (eV) | reaction energy (eV) |
|---|---|---|
| CC(=O)N/C=C/C=C\N | 2.15 ± 0.09 | -1.59 ± 0.03 |
| CC(=O)NC1C/C1=C\N | 2.41 ± 0.03 | -0.54 ± 0.03 |
| C=C(O)N[C@H]1[C@@H]2[C@@H](N)[C@H]12 | 2.87 ± 0.03 | 1.07 ± 0.03 |

Reactions of C#CC[C@H]1[C@H]2[C@@H](CC#N)[C@@H]12

| product | barrier (eV) | reaction energy (eV) |
|---|---|---|
| C#CCC1=CC(CC#N)C1 | 2.51 ± 0.03 | -1.05 ± 0.03 |

Reactions of O[C@H]1[C@@H]2C[C@H]12

| product | barrier (eV) | reaction energy (eV) |
|---|---|---|
| C=C/C=C/O | 1.71 ± 0.01 | -1.25 ± 0.01 |
| O=CC1CC1 | 1.79 ± 0.09 | -1.28 ± 0.01 |
| OCC1C=C1 | 3.20 ± 0.01 | 0.49 ± 0.01 |
| O=C1[C@@H]2C[C@H]12.[H][H] | 3.82 ± 0.01 | 1.06 ± 0.01 |

Reactions of COC(=O)[C@H]1[C@@H]2[C@@H](OC(F)(F)F)[C@H]12

| product | barrier (eV) | reaction energy (eV) |
|---|---|---|
| COC(=O)C1C=C(OC(F)(F)F)C1 | 2.94 ± 0.04 | -0.82 ± 0.04 |

Reactions of CC(=O)[C@H]1[C@@H]2[C@H](CCO)[C@H]12

| product | barrier (eV) | reaction energy (eV) |
|---|---|---|
| CC(=O)/C=C/C=C/CCO | 1.67 ± 0.02 | -1.31 ± 0.02 |

Reactions of FC(F)(F)O[C@H]1[C@@H]2[C@H](CCl)[C@H]12

| product | barrier (eV) | reaction energy (eV) |
|---|---|---|
| FC(F)(F)OC1=CC(CCl)C1 | 2.75 ± 0.03 | -0.90 ± 0.03 |
| FC(F)(F)O/C=C/C=C/CCl | 3.27 ± 0.09 | -1.21 ± 0.03 |

Reactions of CC[C@@H]1[C@H]2[C@@H](c3ccc(F)cc3)[C@@H]12

| product | barrier (eV) | reaction energy (eV) |
|---|---|---|
| CCC1=CC(c2ccc(F)cc2)C1 | 2.72 ± 0.04 | -0.78 ± 0.04 |